Easiest reactions found, calculated (gas phase, electronic energies; relative to separate molecules; products apart, ions in contact; closed-shell steps only; machine-learned potential)

reactant: C=C(N)[C@]1(CC)[C@H](C)N1C
product: C=NC(C)/C(CC)=C(\C)N
barrier: 40 ± 1 kcal/mol
reaction energy: -10 ± 1 kcal/mol

reactant: C=C(N)[C@]1(CC)[C@H](C)N1C
product: C=CN(C)/C(CC)=C(/C)N
barrier: 55 ± 1 kcal/mol
reaction energy: -7 ± 1 kcal/mol

reactant: C=C(N)[C@]1(CC)[C@H](C)N1C
product: C/C(N)=C1\C(C)N1C.C=C
barrier: 66 ± 1 kcal/mol
reaction energy: 37 ± 1 kcal/mol

reactant: C=C(N)[C@]1(CC)[C@H](C)N1C
product: CC[C@@]1(C(C)=N)[C@H](C)N1C
barrier: 68 ± 1 kcal/mol
reaction energy: 2 ± 1 kcal/mol

reactant: C=C(N)[C@]1(CC)[C@H](C)N1C
product: C=C(N)/C(CC)=C(\C)NC
barrier: 73 ± 1 kcal/mol
reaction energy: -10 ± 1 kcal/mol

reactant: C=C(N)[C@]1(CC)[C@H](C)N1C
product: C=C=N.CC[C-]1C(C)[NH+]1C
barrier: 79 ± 1 kcal/mol
reaction energy: 81 ± 1 kcal/mol

reactant: C=C(N)[C@]1(CC)[C@H](C)N1C
product: C=C([NH-])/C(CC)=[N+](\C)CC
barrier: 79 ± 1 kcal/mol
reaction energy: 29 ± 1 kcal/mol

reactant: C[C@@H](Cl)O[C@H](C)O
product: CC(O)Cl.CC=O
barrier: 48 ± 1 kcal/mol
reaction energy: 14 ± 1 kcal/mol

reactant: CN(S)/C(CCF)=N\CF
product: CN(S)/C(=C/CF)NCF
barrier: 54 ± 1 kcal/mol
reaction energy: 2 ± 1 kcal/mol

reactant: CN(S)/C(CCF)=N\CF
product: C/N=C(CCF)\N=C/F.S
barrier: 66 ± 2 kcal/mol
reaction energy: -1 ± 1 kcal/mol

reactant: CO/N=C1\C=CCC1(C)Cl
product: CO/N=C1\C=CC=C1C.Cl
barrier: 48 ± 1 kcal/mol
reaction energy: 15 ± 1 kcal/mol

reactant: CO/N=C1\C=CCC1(C)Cl
product: C=C1CC=C/C1=N\OC.Cl
barrier: 48 ± 1 kcal/mol
reaction energy: 18 ± 1 kcal/mol

reactant: CO/N=C1\C=CCC1(C)Cl
product: CONC1=CC=CC1(C)Cl
barrier: 90 ± 1 kcal/mol
reaction energy: 14 ± 1 kcal/mol

reactant: C=NC(N=C)N(N)O
product: C=NC(N=C)N=N.O
barrier: 38 ± 1 kcal/mol
reaction energy: -14 ± 1 kcal/mol

reactant: C=NC(N=C)N(N)O
product: C=NC(N=C)=NN.O
barrier: 39 ± 1 kcal/mol
reaction energy: -31 ± 1 kcal/mol

reactant: C=NC(N=C)N(N)O
product: C=NC(N=C)N=[NH2+].[OH-]
barrier: 40 ± 1 kcal/mol
reaction energy: 28 ± 1 kcal/mol

reactant: C=NC(N=C)N(N)O
product: C=NC(N=C)N=O.N
barrier: 41 ± 1 kcal/mol
reaction energy: 8 ± 1 kcal/mol

reactant: C=NC(N=C)N(N)O
product: C=N/C=N\C.NN=O
barrier: 45 ± 1 kcal/mol
reaction energy: 1 ± 1 kcal/mol

reactant: C=NC(N=C)N(N)O
product: C#N.C/N=C/N(N)O
barrier: 48 ± 1 kcal/mol
reaction energy: -4 ± 1 kcal/mol

reactant: CO[P+](OC)(OC)O[B-](F)(F)F
product: COP1(OC)([OH+][B-](F)(F)F)CO1
barrier: 81 ± 1 kcal/mol
reaction energy: 60 ± 1 kcal/mol

reactant: CO[P+](OC)(OC)O[B-](F)(F)F
product: C=O.CO[PH+](OC)O[B-](F)(F)F
barrier: 104 ± 1 kcal/mol
reaction energy: 48 ± 1 kcal/mol

reactant: C=C(OC)N(C)C1CCNC1
product: C/N=C(/C)OC.C1=CCNC1
barrier: 52 ± 1 kcal/mol
reaction energy: 11 ± 1 kcal/mol

reactant: C=C(OC)N(C)C1CCNC1
product: C1=CNCC1.C=C(NC)OC
barrier: 78 ± 1 kcal/mol
reaction energy: 15 ± 1 kcal/mol

reactant: C=C(OC)N(C)C1CCNC1
product: CO[C@]1(C)[C@@H]2C[C@@H](CN2)N1C
barrier: 94 ± 1 kcal/mol
reaction energy: -11 ± 1 kcal/mol

reactant: CC(=C=S)OO.F/C=C1\OC1=S
product: CC(=O)C(=S)C(F)C(=O)C(O)=S
barrier: 14 ± 2 kcal/mol
reaction energy: -149 ± 1 kcal/mol

reactant: O=C=C1OCC(=O)C1=S
product: O=C1COC2=C1SC2=O
barrier: 9 ± 1 kcal/mol
reaction energy: -2 ± 1 kcal/mol

reactant: O=C=C1OCC(=O)C1=S
product: C=C=O.O=C=C([O-])C#[S+]
barrier: 67 ± 1 kcal/mol
reaction energy: 56 ± 1 kcal/mol

reactant: O=C=C1OCC(=O)C1=S
product: O=C=C1OC(C=O)C1=S
barrier: 72 ± 1 kcal/mol
reaction energy: 25 ± 1 kcal/mol

reactant: O=C=C1OCC(=O)C1=S
product: O=C=C1OC=C(O)C1=S
barrier: 76 ± 1 kcal/mol
reaction energy: -8 ± 1 kcal/mol

reactant: O=C=C1OCC(=O)C1=S
product: O=C1O[C@]23CO[C@]12C3=S
barrier: 96 ± 1 kcal/mol
reaction energy: 75 ± 1 kcal/mol

reactant: NCOC[SiH3].NCPC#CO
product: NCOC[SiH3].NCPC=C=O
barrier: 17 ± 1 kcal/mol
reaction energy: -31 ± 1 kcal/mol

reactant: NCOC[SiH3].NCPC#CO
product: NCOC[SiH2]C(O)C#[PH]CN
barrier: 35 ± 1 kcal/mol
reaction energy: 5 ± 1 kcal/mol

reactant: NCOC[SiH3].NCPC#CO
product: C#CPCN.NCOC[SiH2]O
barrier: 37 ± 1 kcal/mol
reaction energy: -46 ± 1 kcal/mol

reactant: C=C(CF)CC(C)C
product: C=C(C)CF.C=CC
barrier: 60 ± 1 kcal/mol
reaction energy: 23 ± 1 kcal/mol

reactant: C=C(CF)CC(C)C
product: CC(C)CC1(F)CC1
barrier: 73 ± 2 kcal/mol
reaction energy: 5 ± 1 kcal/mol

reactant: C=C(CF)CC(C)C
product: CC(C)[C@H]1C[C@H]1CF
barrier: 80 ± 2 kcal/mol
reaction energy: 6 ± 1 kcal/mol

reactant: C=C(CF)CC(C)C
product: C=C1CCC(C)C1.F
barrier: 84 ± 1 kcal/mol
reaction energy: -5 ± 1 kcal/mol

reactant: C=C(CF)CC(C)C
product: C.C=C(/C=C/C)CF
barrier: 94 ± 2 kcal/mol
reaction energy: 16 ± 1 kcal/mol

reactant: C=C(CF)CC(C)C
product: C#CCF.CC(C)C
barrier: 115 ± 2 kcal/mol
reaction energy: 39 ± 1 kcal/mol

reactant: CCC1(C(N)O)CC1
product: CCC1(C=O)CC1.N
barrier: 43 ± 1 kcal/mol
reaction energy: 6 ± 1 kcal/mol

reactant: CCC1(C(N)O)CC1
product: CCC1(C=N)CC1.O
barrier: 50 ± 1 kcal/mol
reaction energy: 10 ± 1 kcal/mol

reactant: CCC1(C(N)O)CC1
product: CCC1CC1.NC=O
barrier: 76 ± 1 kcal/mol
reaction energy: 1 ± 1 kcal/mol

reactant: CCC1(C(N)O)CC1
product: CC/C(=C/N)CCO
barrier: 82 ± 1 kcal/mol
reaction energy: -4 ± 1 kcal/mol